Computed reactions, easiest found (electronic energies, gas phase; reactants and products apart)

From C=COC(C)[SiH3]

| product | barrier (kJ/mol) | reaction energy (kJ/mol) | kind |
|---|---|---|---|
| C=C[SiH3].CC=O | 180 ± 2 | 14 ± 2 | loss of acetaldehyde |
| CC1OCC[SiH2]1 | 210 ± 2 | -90 ± 2 |  |
| C=CO[SiH2]CC | 229 ± 2 | -177 ± 2 |  |
| CC=O.CC=[SiH2] | 231 ± 2 | 89 ± 2 | loss of acetaldehyde |
| CC1OC=C[SiH2]1.[H][H] | 307 ± 2 | 26 ± 2 | loss of hydrogen |

From C=C=CC(N)(/C=C/Br)OC=C

| product | barrier (kJ/mol) | reaction energy (kJ/mol) | kind |
|---|---|---|---|
| C=C=C/C(N)=C/C(Br)CC=O | 101 ± 3 | -112 ± 3 | [3,3] sigmatropic shift |
| C=C=CC(=N)/C=C/Br.CC=O | 112 ± 3 | -6 ± 3 | loss of acetaldehyde |
| C=C=CC(N)=C=CBr.CC=O | 176 ± 3 | 59 ± 3 | loss of acetaldehyde |

From CC(N)(N)SP1OS1.PC1=NCC=C1

| product | barrier (kJ/mol) | reaction energy (kJ/mol) | kind |
|---|---|---|---|
| C[C@](N)(N[C@@H]1CN=C(P)C1)SP1OS1 | 207 ± 4 | -39 ± 4 | addition |
| C[C@](N)(N[C@H]1CN=C(P)C1)SP1OS1 | 218 ± 4 | -43 ± 4 | addition |
| NC(N)(CC1C=C(P)NC1)SP1OS1 | 274 ± 4 | -35 ± 4 | addition |

From CC[SiH2]C#N.NNCC#CS

| product | barrier (kJ/mol) | reaction energy (kJ/mol) | kind |
|---|---|---|---|
| CC[SiH2]C(=N)C(S)=C=CNN | 154 ± 3 | -20 ± 3 | addition |

From CC[N+](=C=C=O)[BH-](C)C1=C(C)NO1

| product | barrier (kJ/mol) | reaction energy (kJ/mol) | kind |
|---|---|---|---|
| CC[N+]1=C=C(O)C2(ON=C2C)[BH-]1C | 88 ± 4 | 6 ± 4 |  |

From CN(C)SCO

| product | barrier (kJ/mol) | reaction energy (kJ/mol) | kind |
|---|---|---|---|
| CNC.OC=S | 229 ± 2 | 3 ± 2 | loss of dimethylamine |
| CN(C)CSO | 296 ± 2 | 11 ± 2 |  |